Isomers by computed energy, kcal/mol (gas phase, electronic energies; best shapes found)

| isomer | energy |
|---|---|
| CP(Br)C(C)(C)C(N)Cl | 0 |
| CP(Cl)C(N)C(C)(C)Br | 2 ± 1 |
| CP(C(N)Cl)C(C)(C)Br | 16 ± 1 |

| isomer | energy |
|---|---|
| CC1=NC=CC1 | 0 |
| C=C=NC(=C)C | 28 ± 2 |
| CC1=N[C@@H]2C[C@H]12 | 44 ± 2 |
| CC1=N[C]CC1 | 64 ± 2 |

| isomer | energy |
|---|---|
| CC(/C=C/C1=NOB1O)NN | 0 |
| CC1C=C(/C(BO)=N\O)N1N | 27 ± 1 |
| CC(C=C=C(BO)N=O)NN | 48 ± 1 |
| CC1(NN)C=C1/C(BO)=N\O | 52 ± 1 |
| CC(/C=C/C(BO)=N\[O-])N=[NH2+] | 53 ± 2 |

| isomer | energy |
|---|---|
| NCC1(O)CCCC1 | 0 |
| CCCCC(=O)CN | 5 ± 1 |
| NC[C@@H]1CCC[C@@H]1O | 5 ± 1 |